Easiest reactions found, calculated (gas phase, no zero-point energy; machine-learned potential)

Reactant: C#CC(Cc1ccncc1)N=O
Product: c1cc(Cc2ccon2)ccn1
Barrier: 36 ± 1 kcal/mol
Reaction energy: -64 ± 1 kcal/mol

Reactant: C#CC(Cc1ccncc1)N=O
Product: C#CC(C=C1C=C[N-]C=C1)[NH+]=O
Barrier: 44 ± 1 kcal/mol
Reaction energy: 24 ± 2 kcal/mol

Reactant: C#CC(Cc1ccncc1)N=O
Product: C=C1C=CN=CC1C=C=CN=O
Barrier: 48 ± 1 kcal/mol
Reaction energy: 26 ± 1 kcal/mol

Reactant: C#CC(Cc1ccncc1)N=O
Product: O=N[C@H]1CC2=C[C@@H]3C=C1[C@H]2C=N3
Barrier: 68 ± 1 kcal/mol
Reaction energy: 43 ± 1 kcal/mol

Reactant: C#CC(Cc1ccncc1)N=O
Product: O=N[C@H]1CC2=C[C@H]3C=C1[C@@H]2C=N3
Barrier: 68 ± 1 kcal/mol
Reaction energy: 44 ± 1 kcal/mol

Reactant: C#CC(Cc1ccncc1)N=O
Product: C#CC(Cc1c[c-][nH+]cc1)N=O
Barrier: 90 ± 1 kcal/mol
Reaction energy: 44 ± 1 kcal/mol